Calculated start, saddle point and product (gas phase, no zero-point energy; machine-learned potential, ±0.5 kcal/mol)

CC1C(=S)CN1C → CN1C[C@@H]2S[C@@]21C

Start (Å)
C 0.944 0.546 1.246
C 0.373 -0.701 0.591
C -1.100 -0.892 0.902
S -1.932 -1.356 2.191
C -1.432 -0.465 -0.510
N -0.003 -0.613 -0.849
C 0.587 0.416 -1.673
H 1.935 0.771 0.854
H 1.026 0.377 2.318
H 0.302 1.412 1.087
H 1.003 -1.566 0.808
H -1.792 0.573 -0.532
H -2.118 -1.098 -1.071
H 0.161 0.355 -2.674
H 0.420 1.434 -1.295
H 1.660 0.250 -1.757

Saddle point (Å), 43.2 kcal/mol above the start
C 1.391 0.247 1.289
C 0.224 -0.245 0.537
C -1.042 -0.827 0.914
S -1.903 -1.122 2.340
C -1.417 -0.677 -0.579
N -0.014 -0.250 -0.830
C 0.357 0.844 -1.700
H 2.331 -0.028 0.814
H 1.347 -0.146 2.303
H 1.334 1.336 1.350
H -0.109 -1.635 0.828
H -2.124 0.143 -0.694
H -1.735 -1.557 -1.133
H 0.144 0.568 -2.729
H -0.177 1.769 -1.464
H 1.427 1.023 -1.612

Product (Å), -2.1 kcal/mol from the start
C 1.627 -0.124 1.188
C 0.264 -0.215 0.589
C -0.780 -1.266 0.640
S -1.211 0.164 1.668
C -1.089 -0.946 -0.825
N 0.026 0.037 -0.808
C -0.217 1.391 -1.255
H 2.331 -0.685 0.572
H 1.618 -0.530 2.197
H 1.960 0.912 1.238
H -0.720 -2.245 1.091
H -2.077 -0.516 -0.999
H -0.895 -1.760 -1.521
H -0.427 1.383 -2.323
H -1.058 1.854 -0.726
H 0.679 1.988 -1.089

Changing bonds at start, saddle and product (Å; atoms numbered as listed): C2–H11 1.09, 1.46, 2.31; C2–S4 2.88, 2.92, 1.87; C3–H11 2.21, 1.24, 1.08